Calculated reactions, lowest barriers found (electronic energies, gas phase; relative to separate molecules; products apart, ions in contact; closed-shell steps only; ±0.6 kcal/mol)

Start: CSc1oc(C)[s+]c1[O-]

| product | barrier (kcal/mol) | reaction energy (kcal/mol) | kind |
|---|---|---|---|
| C[C@H]1O[C@]2(CS2)C(=O)S1 | 52.1 | -17.3 |  |
| C[C]SC(=O)C(=O)SC | 53.3 | 35.5 | ring opening |
| C=C1OC(SC)C(=O)S1 | 60.2 | -12.8 | [1,4] hydrogen shift |
| CC1(C)OC(=S)C(=O)S1 | 64.2 | -26.8 | [1,4] shift of a group |

* * *

Start: CC(=C=O)/C=C(\S)Cl

| product | barrier (kcal/mol) | reaction energy (kcal/mol) | kind |
|---|---|---|---|
| Cc1cc(Cl)sc1O | 49.9 | -23.9 |  |

* * *

Start: CC(C#[O+])([N+](=O)[O-])[Si](C)(C)C

| product | barrier (kcal/mol) | reaction energy (kcal/mol) | kind |
|---|---|---|---|
| CC(=C=O)[N+](=O)O[Si](C)(C)C | 16.3 | -26.7 | [1,3] shift of a group |
| CC(=O)C1(C)[N+](=O)O[Si]1(C)C | 33.0 | -24.9 |  |
| C=C(C#[O+])[Si](C)(C)C.O=NO | 41.0 | -3.7 |  |

* * *

Start: O=CCC#CF

| product | barrier (kcal/mol) | reaction energy (kcal/mol) | kind |
|---|---|---|---|
| Fc1ccco1 | 42.9 | -47.6 |  |
| FC1=C=CCO1 | 46.6 | 10.4 |  |
| C=C=C(F)C=O | 54.5 | -15.8 | [1,3] shift of a group |
| O/C=C/C#CF | 65.1 | 4.3 | [1,3] hydrogen shift |

* * *

Start: O=c1soc2csson12

| product | barrier (kcal/mol) | reaction energy (kcal/mol) | kind |
|---|---|---|---|
| O=c1nc(C2SS2=O)os1 | 7.6 | -42.9 | [2,3] sigmatropic shift |

* * *

Start: NO[C@H]1CN1[C@H](S)CO

| product | barrier (kcal/mol) | reaction energy (kcal/mol) | kind |
|---|---|---|---|
| NOC1C[NH+]1C([S-])CO | 35.3 | 15.7 | [1,3] hydrogen shift |

* * *

Start: C[C@H](S)C(=N)[C@@](C)(Cl)P(C)S

| product | barrier (kcal/mol) | reaction energy (kcal/mol) | kind |
|---|---|---|---|
| C/C(Cl)=C(/N)C(C)S.CP=S | 15.1 | 19.0 |  |
| C[C@@H](Cl)/C(=[NH+]\P(C)[S-])[C@H](C)S | 68.8 | 7.3 |  |

* * *

Start: C[SiH2]/C(=C\O)CCO

| product | barrier (kcal/mol) | reaction energy (kcal/mol) | kind |
|---|---|---|---|
| C=C(CO)[SiH2]C.C=O | 50.4 | 25.1 | loss of formaldehyde |
| C.O=CC(=[SiH2])CCO | 54.0 | 36.0 | loss of methane |
| C[SiH2]C(C=O)CCO | 58.0 | -7.0 | [1,3] hydrogen shift |
| C[SiH2]OCC/C=C/O | 58.8 | -21.0 |  |
| C[SiH2][C@H]1CCO[C@@H]1O | 60.1 | -12.5 |  |
| C=C/C(=C/O)[SiH2]C.O | 72.0 | 7.4 | loss of water |
| CC/C(=C/O)[SiH](C)O | 82.3 | -46.2 |  |
| C=O.C[SiH2]/C(C)=C\O | 92.9 | 18.4 | loss of formaldehyde |

* * *

Start: C[C@]1(O)CN[C@]1(C)F

| product | barrier (kcal/mol) | reaction energy (kcal/mol) | kind |
|---|---|---|---|
| CC1=NCC1(C)O.F | 42.4 | 15.6 | loss of hydrogen fluoride |
| C=C1NCC1(C)O.F | 42.9 | 20.3 | loss of hydrogen fluoride |
| CNC(C)(F)C(C)=O | 77.6 | -10.4 |  |
| CC1=CNC1(C)F.O | 81.5 | 22.4 | loss of water |

* * *

Start: CN1C(=O)C(N)N1C

| product | barrier (kcal/mol) | reaction energy (kcal/mol) | kind |
|---|---|---|---|
| C/N=C/N.CN=C=O | 44.9 | -20.1 | retro-[2+2] cycloaddition |
| CNN(C)C(=O)C=N | 56.8 | -3.2 |  |
| C=NN(C)/C(O)=C\N | 62.9 | 14.3 |  |
| C=NN(C)C(N)C=O | 71.3 | 9.4 |  |
| C=NC(=O)C(N)NC | 71.4 | -13.8 |  |

* * *

Start: C=C1NO1.COC(=O)CF

| product | barrier (kcal/mol) | reaction energy (kcal/mol) | kind |
|---|---|---|---|
| COC1(CF)CC(=O)NO1 | 27.4 | -47.6 |  |
| CO/C(=C/F)OC1(C)NO1 | 44.8 | -2.6 | addition |

* * *

Start: CC(C#CCC=O)CCl

| product | barrier (kcal/mol) | reaction energy (kcal/mol) | kind |
|---|---|---|---|
| C=C=C(C=O)C(C)CCl | 56.3 | -5.6 | [1,3] shift of a group |
| CC(CCl)c1ccco1 | 57.7 | -33.1 |  |
| C=C(C)C#CCC=O.Cl | 61.1 | 15.1 | loss of hydrogen chloride |
| CC(CCl)C1=C=CCO1 | 63.6 | 32.1 |  |
| CC(C#C/C=C/O)CCl | 64.6 | 3.9 | [1,3] hydrogen shift |